Calculated reaction energies (electronic energies, gas phase; products apart; closed-shell steps only)

**CC1(C#CN=S)C=NO1**
* C/C(C#CN=S)=C\N=O, ΔE = -42 ± 9 kJ/mol
* C#N.CC(=O)C#CN=S, ΔE = -171 ± 9 kJ/mol
* CC1=C=C=NSO/N=C\1, ΔE = -72 ± 9 kJ/mol
* C#[N+]OC(C)=C=C=N[S-], ΔE = 129 ± 9 kJ/mol
* C[C@@]12ON3SN=C=C1[C@H]32, ΔE = 43 ± 9 kJ/mol
* CC1=C=C=NS/C=N\O1, ΔE = -81 ± 9 kJ/mol

**NC1=C(C=C=O)CC=CC1Cl**
* N=C1/C(=C\C=O)CC=CC1Cl, ΔE = 20 ± 3 kJ/mol
* O=C1C=C2CC=C[C@@H](Cl)[C@@H]2N1, ΔE = -121 ± 3 kJ/mol
* O=C1CC2=C(N1)C(Cl)C=CC2, ΔE = -122 ± 3 kJ/mol
* N[C@@]12C3=CC(=O)[C@H](C3)[C@@H]1[C@@H]2Cl, ΔE = 371 ± 9 kJ/mol

**NCC(=O)OC(=O)Cc1ccncc1**
* NC=C=O.O=C(O)Cc1ccncc1, ΔE = 126 ± 4 kJ/mol
* Cc1ccncc1.O=C1CNC(=O)O1, ΔE = -30 ± 4 kJ/mol

**Br/C=C\C1C[SiH2]1**
* BrC[C@@H]1[C@H]2C[Si@@H]12, ΔE = -22 ± 2 kJ/mol
* BrC1C=CC[SiH2]1, ΔE = -139 ± 2 kJ/mol

**CC(=O)OC(=O)CCc1ccccc1**
* C=C=O.O=C(O)CCc1ccccc1, ΔE = 106 ± 2 kJ/mol
* CC(=O)O[C@@]1(O)C[C@H]1c1ccccc1, ΔE = 92 ± 2 kJ/mol

**C=C(CBr)/N=N/C**
* CN1CC(CBr)=N1, ΔE = 36 ± 2 kJ/mol
* C=N/N=C(\C)CBr, ΔE = -33 ± 2 kJ/mol
* C/N=N/C1(Br)CC1, ΔE = 48 ± 2 kJ/mol
* C=[NH+][N-]C(=C)CBr, ΔE = 69 ± 2 kJ/mol
* C=NNC(=C)CBr, ΔE = -4 ± 2 kJ/mol

**CSCC(=O)OC(=O)C[SiH3]**
* C=C(O[SiH3])OC(=O)CSC, ΔE = -3 ± 3 kJ/mol
* CSCC(=O)O.O=C=C[SiH3], ΔE = 78 ± 3 kJ/mol
* CSC=C=O.O=C(O)C[SiH3], ΔE = 105 ± 3 kJ/mol
* CS/C=C(/O)OC(=O)C[SiH3], ΔE = 70 ± 3 kJ/mol

**NCCC(=O)OC(=O)CB(O)O**
* NCCC(=O)O.O=C=CB(O)O, ΔE = 59 ± 4 kJ/mol
* C=C(O)OC(=O)CB(O)O.C=N, ΔE = 172 ± 4 kJ/mol
* C=C(OCN)OC(=O)CB(O)O, ΔE = 93 ± 4 kJ/mol

**CCCC(=O)OC(=O)CCOC**
* CCCC(=O)O.COCC=C=O, ΔE = 107 ± 2 kJ/mol
* CCC=C=O.COCCC(=O)O, ΔE = 111 ± 2 kJ/mol
* C=COC.CCCC=O.O=C=O, ΔE = 77 ± 2 kJ/mol
* CCCOC(=O)CCOC.[C-]#[O+], ΔE = 49 ± 2 kJ/mol
* CCCC(=O)OCCOC.[C-]#[O+], ΔE = 54 ± 2 kJ/mol

**C=C[CH+]CF**
* C=CC[CH+]F, ΔE = 17 ± 2 kJ/mol
* C=C([CH2+])CF, ΔE = 35 ± 1 kJ/mol
* [CH2+]/C=C/CF, ΔE = 0 ± 1 kJ/mol

**C=C1[C@@H](OCO)[C@]1(C)C(C)C**
* C=C/C(OCO)=C(/C)C(C)C, ΔE = -80 ± 2 kJ/mol
* C[C@@H]1CC[C@@H]2[C@@H](OCO)[C@]12C, ΔE = -120 ± 2 kJ/mol

**O=C(CC1CC1)OC(=O)C[N+](=O)[O-]**
* O=C(/C=[N+](/[O-])O)OC(=O)CC1CC1, ΔE = 22 ± 4 kJ/mol
* C=[N+]([O-])OC(=O)OC(=O)CC1CC1, ΔE = 60 ± 4 kJ/mol
* O=C(CC1CC1)OCC(=O)[N+](=O)[O-], ΔE = 38 ± 4 kJ/mol
* O=NOCC(=O)OC(=O)CC1CC1, ΔE = -1 ± 4 kJ/mol